Easiest reactions found, calculated (electronic energies, gas phase; from a machine-learned potential, ±0.6 kcal/mol)

CCC1([SiH3])ON=C1C

| product | barrier (kcal/mol) | reaction energy (kcal/mol) | kind |
|---|---|---|---|
| CCC1=C(C)N([SiH3])O1 | 31.0 | 1.1 | [1,3] shift of a group |
| CC/C([SiH3])=C(\C)N=O | 33.8 | 2.0 | ring opening |
| C/C=C([SiH3])/C(C)=N\O | 54.8 | -11.7 |  |
| CCC(=[SiH2])/C(C)=N\O | 57.7 | 6.0 |  |